Lowest calculated barriers found (gas phase, electronic energies; relative to separate molecules; closed-shell steps only; machine-learned potential)

From C=C1C=CON1.NOC(P)=C=S
* NO/C(P)=C(/S)Cc1ccon1, barrier -0.1 ± 0.8 kcal/mol; reaction energy -60.7 ± 0.8 kcal/mol

---

From CC(=O)[O+]1CC1CF
* CC1=[O+]C(CF)CO1, barrier 15.5 ± 0.6 kcal/mol; reaction energy -41.7 ± 0.6 kcal/mol
* CC1=[O+]CC(CF)O1, barrier 24.4 ± 0.6 kcal/mol; reaction energy -41.7 ± 0.6 kcal/mol
* CC(=O)/[O+]=C(\C)CF, barrier 27.6 ± 0.6 kcal/mol; reaction energy -24.1 ± 0.6 kcal/mol
* C=C(O)[O+]1CC1CF, barrier 88.9 ± 0.6 kcal/mol; reaction energy +21.9 ± 0.6 kcal/mol

---

From BC(N)=C(Cl)Cl.CC1CCSO1
* [BH2-]=C([NH3+])C(Cl)(Cl)[C@@H]1CSO[C@@H]1C, barrier 55.4 ± 0.8 kcal/mol; reaction energy -3.1 ± 0.8 kcal/mol
* [BH2-]=C([NH3+])C(Cl)(Cl)C1(C)CCSO1, barrier 57.5 ± 0.8 kcal/mol; reaction energy -5.5 ± 0.8 kcal/mol
* C/C(CCS)=[O+]\[BH2-]C(N)=C(Cl)Cl, barrier 59.8 ± 2.2 kcal/mol; reaction energy -32.1 ± 0.8 kcal/mol
* C[C@@H]1OSC[C@H]1C(Cl)(Cl)[C@@H]1[BH2-][NH2+]1, barrier 84.5 ± 0.9 kcal/mol; reaction energy -29.2 ± 0.8 kcal/mol